Loss of acetylene: 6 computed examples (gas phase, no zero-point energy; products apart; closed-shell steps only; machine-learned potential, ±0.019 eV)

reaction energy, barrier in eV
- C#CC(O)(CCOC)OC → C#C.COCCC(=O)OC: -0.19, 2.50
- C#CC(C)(O)OC → C#C.COC(C)=O: -0.17, 2.52
- C#CC(O)(CCC(=O)O)OC → C#C.COC(=O)CCC(=O)O: -0.20, 2.64
- C#CC(O)(CC(=C)C)OC → C#C.C=C(C)CC(=O)OC: -0.07, 2.74
- C#CC(O)(CC(=C)C)OC → C#C.C=C(C)/C=C(/O)OC: 1.04, 3.24
- C=CC(O)(Cl)C=N → C#C.N/C=C(\O)Cl: 1.89, 3.41